Calculated reactions, lowest barriers found (gas phase, electronic energies; relative to the pair in contact; products in contact; machine-learned potential, ±1.5 kJ/mol)

CN=C=[N-].F
→ C/N=C(/[NH-])F: activation energy 116 kJ/mol, ΔE = 84 kJ/mol  (addition)
→ C=NC=N.[F-]: activation energy 330 kJ/mol, ΔE = 127 kJ/mol